Calculated reactions, lowest barriers found (gas phase, electronic energies; relative to separate molecules; ±0.5 kcal/mol)

# C=C/C=C/CC(C)=O.CC(=O)O

| product | barrier (kcal/mol) | reaction energy (kcal/mol) |
|---|---|---|
| CC(=O)C[C@@H]1C=CCO[C@]1(C)O | 40.9 | -7.0 |